Isomers, calculated energies in kcal/mol (electronic energies, gas phase; best shapes found; from a machine-learned potential)

C[C@H]1COC(=O)[C@](C)(O)O1  0.0
C[C@H]1COC(=O)[C@@](C)(O)O1  2.3 ± 0.4
COC1=C(O)OC(C)CO1  39.1 ± 0.4
COC(=C=O)OCC(C)O  62.3 ± 0.4

---

O=C=C(S)C(=O)C1CC1  0.0
C/C=C\C(=[OH+])C([S-])=C=O  3.8 ± 0.6
O=C=C([S-])C(=[OH+])C1CC1  11.4 ± 0.6

---

O=C1SCCC1[SiH2]O  0.0
O=C1[SiH2]C(O)CCS1  51.0 ± 0.6
C=CC(O)[SiH2]C(=O)S  67.5 ± 0.6
C=CC(O)[SiH2]C(O)=S  67.7 ± 0.6
OC1=[SiH]C(O)CCS1  82.1 ± 0.6

---

C#CC1=C(N)C(=O)[Si](S)(Cl)C1  0.0
C=C=C1C[Si](S)(Cl)C(=O)C1=N  12.8 ± 0.8
CC#CC[Si](S)(Cl)C(=O)C#N  12.8 ± 0.8
C=C=CC[Si](S)(Cl)C(=O)C#N  17.2 ± 0.8
C=C=C(C[Si](=S)Cl)C(=N)C=O  30.2 ± 0.8
C=C=C1C[Si]([S-])(Cl)C(=[OH+])C1=N  34.5 ± 0.8

---

CN(N)C(F)/C=N/O  0.0
CN(N)C(F)CN=O  13.7 ± 0.6
C/[N+](N)=C(/F)CN[O-]  44.9 ± 0.6
C/[N+](N)=C(\F)CN[O-]  50.5 ± 2.1

---

C=C/C=C(\C(=O)CC#N)C(C)(C)C  0.0
CC(C)(C)C1=C(CC#N)OCC=C1  0.9 ± 0.9
C=C=NC(C=C)C(=C=O)C(C)(C)C  35.4 ± 0.9

---

CC(C)C(=O)C(=S)C(C)Br  0.0
C/C=C(\OC)C(=S)C(C)Br  22.1 ± 0.7
C=C/C(OC)=C(/S)C(C)Br  23.6 ± 0.7
CCC1(OC)S/C1=C(/C)Br  25.0 ± 0.7
C=C[C@H](OC)C(=S)[C@H](C)Br  27.7 ± 0.7
C=[O+]/C(CC)=C(\[S-])C(C)Br  56.0 ± 0.7

---

C=C/C=C(\O)C=O  0.0
C/C=C\C(=O)C=O  3.2 ± 0.3
O=CC1(O)C=CC1  22.9 ± 0.3

---

C=C=C=C(F)[C@H]1C[C@@H]1C  0.0
CC#C/C(F)=C1\CC1C  0.4 ± 0.6
CC1=C=C(F)[C@H]2C[C@@]12C  17.8 ± 0.7

---

CC1CC/C1=C\C=O  0.0
CCC(C)C#CC=O  11.8 ± 0.3
CCCCC#CC=O  12.9 ± 0.3
CC1CCC1=C=CO  25.0 ± 0.3
C=CCCC#CCO  25.5 ± 0.3